Easiest reactions found, calculated (gas phase, electronic energies; products apart; closed-shell steps only)

reaction, barrier, reaction energy (kcal/mol)
CSCC#CCC(C)N >> C=C=CCC(C)N.C=S  44 ± 1  +29 ± 1
CSCC#CCC(C)N >> C=C=CCSC.CC=N  54 ± 1  +20 ± 1
CSCC#CCC(C)N >> C=C=C=CC(C)N.CS  70 ± 1  +32 ± 1
CSCC#CCC(C)N >> CSC/C=C1\CC(C)N1  78 ± 1  -8 ± 1
CSCC#CCC(C)N >> C.CSCC#CCC=N  89 ± 2  +19 ± 1
C[C@@H](/C=N/O)[Si@H](F)C=O >> C[C@@H](C#N)[Si@H](F)C=O.O  62 ± 1  -31 ± 1
CC(CO)=C(O)O >> C=C(C)C(=O)O.O  27 ± 1  -13 ± 1
CC(CO)=C(O)O >> CC(=C=O)CO.O  51 ± 1  +15 ± 1
CC(CO)=C(O)O >> CC(CO)C(=O)O  54 ± 1  -25 ± 1
CC(CO)=C(O)O >> CC(C=O)=C(O)O.[H][H]  91 ± 1  +8 ± 1
C=C1CC(=C(C)O)C1 >> C[C@@]1(O)C[C@]23C[C@@]21C3  83 ± 2  +30 ± 1
CC(O)(C=N)/C(Cl)=N\N >> C/C(C=N)=C(\Cl)N=N.O  48 ± 1  +16 ± 1
CCC(CC)C[SiH3] >> CCC1CC[SiH2]C1.[H][H]  81 ± 1  +12 ± 1
CCC(CC)C[SiH3] >> CC.CC/C=C\[SiH3]  107 ± 1  +22 ± 1
CCC(CC)C[SiH3] >> C/C=C/CC.C[SiH3]  107 ± 1  +18 ± 1
CCC(CC)C[SiH3] >> C/C=C\CC.C[SiH3]  109 ± 1  +19 ± 1
CCC(CC)C[SiH3] >> CCC(CC)[SiH2]C  109 ± 2  -8 ± 1
CCC(CC)C[SiH3] >> CCC(C)([SiH3])CC  111 ± 2  +2 ± 1
BC1(S)CCC(=O)C1=C >> CC1=C2CCC1(S)BO2  80 ± 1  +34 ± 2
CC1(C)CCNC1=O >> CC1(C)CCN=C1O  52 ± 1  +12 ± 1
CC1(C)CCNC1=O >> CC(C)(C=O)CC=N  93 ± 1  +32 ± 1
CC1(C)CCNC1=O >> C=CC(C)(C)C(N)=O  97 ± 1  +15 ± 1
CC1(C)CCNC1=O >> C=CC(C)(C)C(=N)O  101 ± 2  +29 ± 1
CC1(C)CCNC1=O >> CC(C)CCN=C=O  102 ± 1  +14 ± 1
CC1(C)CCNC1=O >> C=CNC(O)=C(C)C  110 ± 2  +42 ± 1
CC1(C)CCNC1=O >> C=NC(=O)C(C)(C)C  115 ± 1  +28 ± 1
CC1(C)CCNC1=O >> CC1(C)[C@@H]2CN[C@@]21O  120 ± 1  +65 ± 1